Lowest calculated barriers found (gas phase, electronic energies; products apart; closed-shell steps only; from a machine-learned potential, ±0.9 kcal/mol)

reaction, reaction energy, barrier (kcal/mol)
CC(=O)OC(=O)CCC(=O)N(C)C>>C=C=O.CN(C)C(=O)CCC(=O)O,27,41
CC(=O)OC(=O)CCC(=O)N(C)C>>CC(=O)OC1(O)CC=C(N(C)C)O1,24,59
CC(=O)OC(=O)CCC(=O)N(C)C>>CC(=O)OC(=O)C/C=C(\[O-])[NH+](C)C,38,73
CC(=O)OC(=O)CCC(=O)N(C)C>>CC(=O)CCC(=O)N(C)C.O=C=O,-6,74
C#CC(=O)CCC(=O)C(C)(C)C>>C#C/C(O)=C/CC(=O)C(C)(C)C,9,74
O=C(CCC(=O)[N+](=O)[O-])OC(F)(F)F>>O=NOC(=O)CCC(=O)OC(F)(F)F,-14,29
O=C(CCC(=O)[N+](=O)[O-])OC(F)(F)F>>O=C=CCC(=O)OC(F)(F)F.O=NO,20,43